Lowest calculated barriers found (gas phase, no zero-point energy; reactants and products apart; ±0.8 kcal/mol)

{
 "reactant": "CC#CCN=C=N.O=P(O)(O)O",
 "reactions_kcal_mol": [
  {
   "product": "CC#CCNC(=N)OP(=O)(O)O",
   "barrier": 7.9,
   "reaction_energy": -24.4,
   "type": "addition"
  },
  {
   "product": "C/C=C(\\CN=C=N)OP(=O)(O)O",
   "barrier": 27.6,
   "reaction_energy": -28.5,
   "type": "addition"
  },
  {
   "product": "C/C(=C\\CN=C=N)OP(=O)(O)O",
   "barrier": 36.9,
   "reaction_energy": -26.4,
   "type": "addition"
  },
  {
   "product": "C=C=C(C)OP(=O)(O)O.N=C=N",
   "barrier": 37.9,
   "reaction_energy": 6.2
  }
 ]
}
{
 "reactant": "C=CCN=C=N.c1ccncc1",
 "reactions_kcal_mol": [
  {
   "product": "N=C=NC[C@H]1C[C@@H]2C=C[C@H]1N=C2",
   "barrier": 28.3,
   "reaction_energy": -7.3,
   "type": "[4+2] cycloaddition"
  },
  {
   "product": "N=C=NC[C@H]1C[C@H]2C=C[C@@H]1C=N2",
   "barrier": 30.1,
   "reaction_energy": -7.1,
   "type": "[4+2] cycloaddition"
  },
  {
   "product": "C=CCN=C=NC1CC=CC=N1",
   "barrier": 66.8,
   "reaction_energy": 13.2,
   "type": "addition"
  },
  {
   "product": "C=CCNC#N.c1ccncc1",
   "barrier": 73.8,
   "reaction_energy": -4.0,
   "type": "hydrogen shift, carried by another molecule"
  }
 ]
}
{
 "reactant": "CP(C)CN=C=N.c1cc[nH]c1",
 "reactions_kcal_mol": [
  {
   "product": "CP(C)CN1C(=N)[C@H]2C=C[C@@H]1N2",
   "barrier": 31.0,
   "reaction_energy": 5.0,
   "type": "[4+2] cycloaddition"
  },
  {
   "product": "CP(C)CN(C#N)C1CC=CN1",
   "barrier": 34.2,
   "reaction_energy": -0.8,
   "type": "addition"
  },
  {
   "product": "CP(C)/C=N/C(=N)C1CC=CN1",
   "barrier": 39.0,
   "reaction_energy": -0.9,
   "type": "addition"
  }
 ]
}
{
 "reactant": "CCCN=C=N.c1cc[nH]c1",
 "reactions_kcal_mol": [
  {
   "product": "CCCNC(=N)C1C=CN=C1",
   "barrier": 38.3,
   "reaction_energy": -5.2,
   "type": "addition"
  },
  {
   "product": "CCCNC(=N)n1cccc1",
   "barrier": 40.0,
   "reaction_energy": -23.2,
   "type": "addition"
  },
  {
   "product": "CCC/N=C(/N)n1cccc1",
   "barrier": 40.0,
   "reaction_energy": -20.4,
   "type": "addition"
  },
  {
   "product": "CC/C=N/C(=N)C1CC=CN1",
   "barrier": 40.3,
   "reaction_energy": -0.9,
   "type": "addition"
  },
  {
   "product": "CCCN=C=NC1C=CCN1",
   "barrier": 46.5,
   "reaction_energy": 8.5,
   "type": "addition"
  },
  {
   "product": "CCCN=C=NC1C=CNC1",
   "barrier": 48.5,
   "reaction_energy": 8.4,
   "type": "addition"
  },
  {
   "product": "CC/C=N/C(=N)C1C=CNC1",
   "barrier": 48.7,
   "reaction_energy": 1.5,
   "type": "addition"
  },
  {
   "product": "CC[C@H](N=C=N)[C@H]1C=CCN1",
   "barrier": 69.7,
   "reaction_energy": 2.1,
   "type": "addition"
  }
 ]
}
{
 "reactant": "CC(=O)CCN=C=N.c1cc[nH]c1",
 "reactions_kcal_mol": [
  {
   "product": "CC(=O)CCN(C#N)C1CC=CN1",
   "barrier": 30.9,
   "reaction_energy": -0.8,
   "type": "addition"
  },
  {
   "product": "CC(=O)CCN(C#N)C1C=CNC1",
   "barrier": 34.0,
   "reaction_energy": 0.5,
   "type": "addition"
  },
  {
   "product": "CC(=O)CCN=C=NC1C=CCN1",
   "barrier": 45.7,
   "reaction_energy": 9.3,
   "type": "addition"
  },
  {
   "product": "CC(=O)CC/N=C(/N)C1C=C=CN1",
   "barrier": 85.6,
   "reaction_energy": 43.2,
   "type": "addition"
  }
 ]
}
{
 "reactant": "N=C=NCC(F)(F)F.c1cc[nH]c1",
 "reactions_kcal_mol": [
  {
   "product": "N=C(/N=C\\C(F)(F)F)C1C=CNC1",
   "barrier": 44.8,
   "reaction_energy": 10.1,
   "type": "addition"
  }
 ]
}
{
 "reactant": "COC(=O)CN=C=N.c1cc[nH]c1",
 "reactions_kcal_mol": [
  {
   "product": "COC(=O)/C=N\\C(=N)C1CC=CN1",
   "barrier": 44.8,
   "reaction_energy": 4.9,
   "type": "addition"
  }
 ]
}
{
 "reactant": "COc1ccc(CN=C=N)cc1.c1cc[nH]c1",
 "reactions_kcal_mol": [
  {
   "product": "COc1ccc(CN(C#N)C2CC=CN2)cc1",
   "barrier": 33.7,
   "reaction_energy": -2.5,
   "type": "addition"
  }
 ]
}
{
 "reactant": "CCN=C=N.c1cc[nH]c1",
 "reactions_kcal_mol": [
  {
   "product": "CCN(C#N)C1C=CNC1",
   "barrier": 33.5,
   "reaction_energy": 0.6,
   "type": "addition"
  },
  {
   "product": "CCN(C#N)C1CC=CN1",
   "barrier": 34.0,
   "reaction_energy": -0.3,
   "type": "addition"
  },
  {
   "product": "CCNC(=N)C1C=CN=C1",
   "barrier": 37.5,
   "reaction_energy": -5.9,
   "type": "addition"
  },
  {
   "product": "C1=CN=CC1.CCNC#N",
   "barrier": 39.1,
   "reaction_energy": 12.7
  },
  {
   "product": "CCN=C=NC1CC=CN1",
   "barrier": 50.1,
   "reaction_energy": 3.7,
   "type": "addition"
  },
  {
   "product": "CCNC(=N)c1cc[nH]c1",
   "barrier": 55.2,
   "reaction_energy": -26.8,
   "type": "addition"
  }
 ]
}
{
 "reactant": "CC(C)(C)CN=C=N.c1cc[nH]c1",
 "reactions_kcal_mol": [
  {
   "product": "CC(C)(C)CN(C#N)C1CC=CN1",
   "barrier": 35.0,
   "reaction_energy": -0.4,
   "type": "addition"
  }
 ]
}
{
 "reactant": "C[Si](C)(C)CN=C=N.c1cc[nH]c1",
 "reactions_kcal_mol": [
  {
   "product": "C[Si](C)(C)CNC(=N)C1C=CN=C1",
   "barrier": 39.3,
   "reaction_energy": -5.2,
   "type": "addition"
  }
 ]
}
{
 "reactant": "C#CCCN=C=N.c1cc[nH]c1",
 "reactions_kcal_mol": [
  {
   "product": "C#CCCN(C#N)C1CC=CN1",
   "barrier": 35.4,
   "reaction_energy": 0.0,
   "type": "addition"
  },
  {
   "product": "N=C=NCC=C=CC1CC=CN1",
   "barrier": 42.6,
   "reaction_energy": 0.3,
   "type": "addition"
  },
  {
   "product": "C=C(CCN=C=N)C1C=CN=C1",
   "barrier": 52.0,
   "reaction_energy": -18.3,
   "type": "addition"
  },
  {
   "product": "C=C(CCN=C=N)n1cccc1",
   "barrier": 63.1,
   "reaction_energy": -36.2,
   "type": "addition"
  }
 ]
}